Calculated relative energies of isomers, kcal/mol (electronic energies, gas phase; best shapes found; machine-learned potential, ±0.5 kcal/mol)

isomer,energy
CC1NCCN1C,0.0
CN1CCNCC1,0.5
C=CN(C)CCN,11.5

---

isomer,energy
C#CCN(C)C=C,0.0
CC1C=C=CN1C,12.3
C/N=C\CC1=CC1,12.8